Computed reactions, easiest found (electronic energies, gas phase; products apart; machine-learned potential)

reaction, barrier, reaction energy (eV)
C=NC(CC)OC>>C=O.CC/C=N/C,1.98 ± 0.02,0.49 ± 0.02
C=NC(CC)OC>>C/N=C\OC.C=C,2.45 ± 0.02,0.92 ± 0.02
C=NC(CC)OC>>C/N=C/OC.C=C,2.52 ± 0.02,0.73 ± 0.02
C=NC(CC)OC>>C=N/C=C\C.CO,2.93 ± 0.02,0.75 ± 0.02
C=NC(CC)OC>>C.C=NC(=O)CC,4.80 ± 0.09,-0.37 ± 0.02